Computed activation energies (gas phase, no zero-point energy)

Start: COC1=C(Cl)[C@@H]2N[C@H]12
* COC1=C[C@H]2N[C@@]12Cl, Ea = 25.1 ± 0.6 kcal/mol
* COc1c[nH]cc1Cl, Ea = 37.1 ± 2.1 kcal/mol
* COC1C(=N)C=C1Cl, Ea = 50.5 ± 0.6 kcal/mol
* COC1=CC(=N)C1Cl, Ea = 52.8 ± 2.1 kcal/mol
* CO[C@]12C=N[C@H]1[C@@H]2Cl, Ea = 61.0 ± 0.6 kcal/mol
* COC1=C(Cl)C=C1N, Ea = 68.3 ± 2.1 kcal/mol